Easiest reactions found, calculated (gas phase, electronic energies; reactants and products apart; closed-shell steps only; machine-learned potential)

From N1O[C@H]2S[C@@H]12
→ O=CC1NS1: barrier 135 ± 8 kJ/mol, energy change -179 ± 1 kJ/mol
→ N=CSC=O: barrier 150 ± 9 kJ/mol, energy change -266 ± 2 kJ/mol
→ S=C1CON1: barrier 175 ± 1 kJ/mol, energy change -55 ± 1 kJ/mol
→ SC1C=NO1: barrier 211 ± 1 kJ/mol, energy change -47 ± 1 kJ/mol
→ C=N.O=C=S: barrier 277 ± 2 kJ/mol, energy change -300 ± 2 kJ/mol
→ [C]1NOCS1: barrier 302 ± 2 kJ/mol, energy change -30 ± 1 kJ/mol


From FC1C=C(C#CCl)O1
→ O=C(C#CCl)/C=C/F: barrier 92 ± 2 kJ/mol, energy change -91 ± 2 kJ/mol
→ C#CC#CCl.O=CF: barrier 257 ± 2 kJ/mol, energy change 7 ± 2 kJ/mol


From CCCC(C)C/C(C)=C(/C)O
→ CCC[C@H](C)C[C@H](C)C(C)=O: barrier 260 ± 2 kJ/mol, energy change -39 ± 2 kJ/mol
→ CCC[C@H](C)C[C@@H](C)C(C)=O: barrier 269 ± 2 kJ/mol, energy change -42 ± 2 kJ/mol
→ C=C(C)C(C)O.C=CCCC: barrier 271 ± 2 kJ/mol, energy change 118 ± 2 kJ/mol
→ C=C(C)C(C)=O.CCCCC: barrier 281 ± 2 kJ/mol, energy change 43 ± 2 kJ/mol
→ CC[C@H]1[C@@H](C)C[C@H](C)[C@]1(C)O: barrier 445 ± 2 kJ/mol, energy change -48 ± 2 kJ/mol


From C#CC(O)O.CC1=CC(O)O1
→ C=C1O[C@H](O)[C@H]1/C=C/C(O)O: barrier 129 ± 2 kJ/mol, energy change -195 ± 2 kJ/mol


From CCC(=C=N)C(Cl)(CC)CF
→ CC/C(C#N)=C(/CC)CF.Cl: barrier 134 ± 3 kJ/mol, energy change -39 ± 3 kJ/mol
→ CC[C@H](C#N)[C@](Cl)(CC)CF: barrier 271 ± 3 kJ/mol, energy change -103 ± 3 kJ/mol
→ C=C.CCC(Cl)(C#CN)CF: barrier 276 ± 3 kJ/mol, energy change 165 ± 3 kJ/mol
→ CCC1=C(N)CCC1(Cl)CF: barrier 313 ± 3 kJ/mol, energy change -120 ± 3 kJ/mol
→ CCC(=C=N)CC(F)(Cl)CC: barrier 319 ± 3 kJ/mol, energy change -20 ± 3 kJ/mol
→ C.C=C(C#N)C(Cl)(CC)CF: barrier 345 ± 3 kJ/mol, energy change -18 ± 3 kJ/mol
→ CC/C(Cl)=C(/CC)C(=N)CF: barrier 353 ± 3 kJ/mol, energy change -38 ± 3 kJ/mol


From C/C=C\C=C=C(N)N(C)C
→ C=C/C=C\C=C(/N)N(C)C: barrier 118 ± 3 kJ/mol, energy change -78 ± 3 kJ/mol
→ C=[N+](C)[C-](N)/C=C\C=C/C: barrier 140 ± 3 kJ/mol, energy change 36 ± 3 kJ/mol
→ CC1C=C/C1=C(\N)N(C)C: barrier 184 ± 3 kJ/mol, energy change -11 ± 3 kJ/mol
→ C/C=C\C=C=C([NH-])[NH+](C)C: barrier 201 ± 3 kJ/mol, energy change 140 ± 3 kJ/mol